Lowest calculated barriers found (gas phase, no zero-point energy; reactants and products apart; closed-shell steps only; machine-learned potential)

reaction, reaction energy, barrier (kcal/mol)
O=CC1=C=NCC1(Cl)CCl >> N#CC1=COCC1(Cl)CCl  -69.7 ± 2.1  15.7 ± 2.1
O=CC1=C=NCC1(Cl)CCl >> N#C[C@@]1(C=O)C[C@]1(Cl)CCl  -56.5 ± 2.1  25.4 ± 2.2
O=CC1=C=NCC1(Cl)CCl >> O=C[C@@H]1C#[N+][CH-][C@@]1(Cl)CCl  +9.9 ± 2.1  63.1 ± 2.1
O=CC1=C=NCC1(Cl)CCl >> O[C@@H]1C2=C1[C@@](Cl)(CCl)C=N2  +10.0 ± 2.1  64.2 ± 2.1
O=C=CC(F)=S.ON1C=C1 >> O=C(O)[C@@H](C(F)=S)[C@H]1C=N1  -91.5 ± 0.7  5.9 ± 0.7
C=COC(N=C)OP >> O=CCC/N=C/OP  -22.4 ± 0.6  25.6 ± 0.6
C=COC(N=C)OP >> C=CO/C=[N+](\C)P[O-]  -12.6 ± 0.6  30.9 ± 0.6
C=COC(N=C)OP >> C=NC=O.O=CCP  +1.4 ± 0.6  53.1 ± 0.6
C=COC(N=C)OP >> C=COC1NCPO1  -22.8 ± 0.6  68.8 ± 0.6
C=NCC1=C=C(C)SCC1 >> C=C.C=NCC#CC(C)=S  +27.0 ± 0.7  45.0 ± 0.8
C=NCC1=C=C(C)SCC1 >> C=N/C=C1/C=C(C)SCC1  -41.8 ± 0.7  48.9 ± 0.7
C=NCC1=C=C(C)SCC1 >> C=NCC(=C=CC)CC=S  +2.7 ± 0.7  61.9 ± 0.7
CCC[C@@H](C)[C@H](F)[C@H](C)N >> CCCC(C)/C=C(\C)N.F  +10.9 ± 0.7  64.7 ± 0.7
CCC[C@@H](C)[C@H](F)[C@H](C)N >> CC=N.CCCC(C)CF  +21.0 ± 0.7  111.1 ± 0.7
C[C@@H]1O[C@@H]2[Si@H]1C2(F)F >> C/C=[SiH]/C(F)(F)C=O  -16.6 ± 0.6  27.9 ± 0.6
C[C@@H]1O[C@@H]2[Si@H]1C2(F)F >> CC1=[SiH]C(F)(F)CO1  -21.3 ± 0.6  55.5 ± 2.1